Easiest calculated reactions found for O=C=NCCF, by partner (gas phase, electronic energies; relative to separate molecules; closed-shell steps only; ±0.6 kcal/mol)

barrier and reaction energy in kcal/mol
methylborane → CBO/C=N/CCF   9.0   -39.5
boron trifluoride → O=C(F)N(CCF)B(F)F   14.6   -2.9
hydrogen chloride → O=C(Cl)NCCF   22.7   -15.6
ethanol → CCOC(=O)NCCF   30.2   -27.4
methanol → COC(=O)NCCF   31.2   -27.6
hydroxylamine → NOC(=O)NCCF   32.4   -24.1
methyl vinyl ether → COCCC(=O)/N=C\CF   41.1   -8.6
trimethylamine → CN(C)CC(=O)NCCF   70.8   -22.0